Calculated reactions and barriers (gas phase, no zero-point energy; reactants and products apart; closed-shell steps only)

CC[CH:1](/C=[C:2](/C)C(=O)Cl)[CH2:3][SH:4] → CC/[CH:1]=C/[CH:2](C)C(=O)Cl.[CH2:3]=[S:4] (fragmentation): broken C1–C3, S4–H5; formed C2–H5; Ea = 45.4 ± 0.8 kcal/mol, reaction energy 27.9 ± 0.8 kcal/mol

CC[CH:1](/C=C(/C)[C:2](=O)[Cl:3])CS → CC/[C:1](=C/C(C)=[C:2]=O)CS.[ClH:3] (loss of hydrogen chloride): broken C1–H4, C2–Cl3; formed Cl3–H4; Ea = 45.5 ± 0.8 kcal/mol, reaction energy 26.6 ± 0.8 kcal/mol

CCC(C[SH:3])/[CH:1]=[C:2](/C)C(=O)Cl → CC[C@H]1C[S:3][C@@H:1]1[C@@H:2](C)C(=O)Cl (rearrangement): broken S3–H4; formed C1–S3, C2–H4; Ea = 63.9 ± 0.8 kcal/mol, reaction energy -4.1 ± 0.8 kcal/mol

CC[CH:1]1CCC[NH:2][O:3]1 → CC[CH:1]1CCC[NH+:2]1[O-:3] ([1,2] shift of a group): broken C1–O3; formed C1–N2; Ea = 59.5 ± 2.1 kcal/mol, reaction energy 14.6 ± 0.6 kcal/mol

CC[CH:1]1[CH2:2]CC[NH:3][O:4]1 → CC/[CH:1]=[CH:2]/CC[NH2+:3][O-:4] (rearrangement): broken C1–O4, C2–H5; formed N3–H5; Ea = 61.6 ± 0.6 kcal/mol, reaction energy 30.6 ± 0.6 kcal/mol

C[CH2:1][CH:2]1CCCN[O:3]1 → C/[CH:1]=[CH:2]/CCCN[OH:3] (rearrangement): broken C1–H4, C2–O3; formed O3–H4; Ea = 69.6 ± 0.6 kcal/mol, reaction energy 13.8 ± 0.6 kcal/mol

CC[CH:1]1[CH2:2]CCN[O:3]1 → CC/[CH:1]=[CH:2]/CCN[OH:3] (rearrangement): broken C1–O3, C2–H4; formed O3–H4; Ea = 80.9 ± 0.6 kcal/mol, reaction energy 12.6 ± 0.6 kcal/mol

CPN[CH:3]=[CH2:2].Cl[C@H]1C[C@H]1[NH2:1] → CPN[C@H:3]([NH:1][C@@H]1C[C@@H]1Cl)[CH3:2] (addition): broken N1–H4; formed N1–C3, H4–C2; Ea = 54.0 ± 0.7 kcal/mol, reaction energy -17.8 ± 0.7 kcal/mol

CP[NH:3]C=[CH2:2].N[C@@H:1]1C[C@@H]1Cl → CP[NH2+:3][CH-][CH2:2][C@@:1]1(N)C[C@@H]1Cl (addition): broken C1–H4; formed C1–C2, H4–N3; Ea = 80.0 ± 0.7 kcal/mol, reaction energy 38.6 ± 0.7 kcal/mol

CPN[CH:3]=[CH2:2].Cl[C@H]1C[C@H]1[NH2:1] → CPN[CH2:3][CH2:2][NH:1][C@@H]1C[C@@H]1Cl (addition): broken N1–H4; formed N1–C2, H4–C3; Ea = 88.5 ± 0.7 kcal/mol, reaction energy -11.9 ± 0.7 kcal/mol